Isomers, calculated energies in kcal/mol (electronic energies, gas phase; best shapes found)

C/C=C(/N)C(O)C=O  0.0
C=C/C(N)=C(/O)CO  5.8 ± 0.6
C/C=C(N)\C(O)=C/O  7.2 ± 0.6
C[C@@H]1[C@@H](N)[C@@]1(O)C=O  8.1 ± 0.6
C=C[C@]1(N)[C@H](O)[C@@H]1O  27.1 ± 0.6
C/C=C([NH3+])\C(O)=C\[O-]  42.1 ± 0.6

---

N=C1C=NCCC1=O  0.0
C=C/C(O)=C(/N)C#N  1.2 ± 0.6
N#CC1(N)CCC1=O  5.9 ± 0.6
NC1=C=NCCC1=O  35.0 ± 0.6

---

CC1(O)SCOC2=C1C(=S)C2  0.0
C=C(OC=S)/C(C=S)=C(/C)O  3.8 ± 0.8
C=C1OCSC(C)(O)C1=C=S  6.7 ± 0.8
C=C(OCS)C(=C=S)C(C)=O  8.0 ± 0.8
CC(=O)SCOC(C)=C=C=S  8.1 ± 0.8
C=C1OCSC2(C)OC(S)=C12  18.1 ± 0.8

---

CCC[C@@H](C)[C@H](C)C=O  0.0
C=C(CO)C(C)CCC  11.5 ± 0.4
CCC[C@@H](C)[C@@]1(C)CO1  18.6 ± 0.4